[1,2] hydrogen shift: 12 computed examples (gas phase, electronic energies; closed-shell steps only; from a machine-learned potential)

(barrier, reaction energy; eV)
OC=C=C1BCN=N1 | OC=C=C1[BH-]=C[NH+]=N1 | 2.21 ± 0.03 | -0.19 ± 0.02
C#CC1(C)CCC=NO1 | C#CC1(C)CC[C]NO1 | 3.37 ± 0.03 | +1.47 ± 0.03
C=NC(C)C=O | C=[NH+]/C(C)=C/[O-] | 2.84 ± 0.02 | +0.48 ± 0.02
[NH2+]=C([BH2-]Cl)CO | NC(BCl)CO | 0.41 ± 0.02 | +0.06 ± 0.02
C[N+](C)=CCO | CN(C)CC=[OH+] | 1.80 ± 0.02 | +1.57 ± 0.02
C/C(Br)=C\C1(Br)CC=NOC1 | C/C(Br)=C\C1(Br)C[C]NOC1 | 3.39 ± 0.03 | +1.45 ± 0.03
C[SiH2]/N=C(/C)C=N | C/[SiH]=[NH+]\[C-](C)C=N | 2.79 ± 0.02 | +1.06 ± 0.09
CC/C(C#CN)=N/O | CC/C(C#CN)=[NH+]/[O-] | 2.45 ± 0.03 | +0.48 ± 0.02
C=C1N=CCCC1N/C=C/C | C=C1N[C]CCC1N/C=C/C | 3.60 ± 0.03 | +1.55 ± 0.03
NOC#CCC1=CCCC1 | NO[C]/C=C\C1=CCCC1 | 2.66 ± 0.03 | +0.44 ± 0.03
OC1=NNC1 | OC1[CH-][NH+]=N1 | 2.51 ± 0.02 | +1.56 ± 0.02
C=C1C/C(=N/C)CN=N1 | C=C1C/C(=N/C)C=[NH+][N-]1 | 2.38 ± 0.03 | +0.04 ± 0.03